Calculated reactions, lowest barriers found (gas phase, electronic energies; machine-learned potential)

**C=C1CC=C(CF)N=N1**
1. C=C=N/N=C(\C=C)CF; barrier 46.3 ± 0.6 kcal/mol; ΔE 20.4 ± 0.6 kcal/mol
2. C=C1C=CC(CF)=NN1; barrier 48.5 ± 0.6 kcal/mol; ΔE -18.7 ± 0.6 kcal/mol
3. FCC1=CCC2=[N+](C2)[N-]1; barrier 54.8 ± 0.7 kcal/mol; ΔE 50.5 ± 0.6 kcal/mol
4. FCC1=NN=C2CC1C2; barrier 56.9 ± 0.7 kcal/mol; ΔE 52.9 ± 0.7 kcal/mol
5. C[C@@]12C[C@@H]1/C(=C/F)N=N2; barrier 73.7 ± 0.6 kcal/mol; ΔE 4.3 ± 0.6 kcal/mol
6. C=C1C=CC2(CF)NN12; barrier 77.4 ± 2.1 kcal/mol; ΔE 9.9 ± 0.6 kcal/mol